Calculated reaction energies (electronic energies, gas phase; products apart; closed-shell steps only; from a machine-learned potential, ±0.03 eV)

reactant: CC(C)B1N(C)C(C)[CH2:3][PH:2][O:1]1
product: CC(C)B(N(C)C(C)[CH:3]=[PH:2])[OH:1]
bonds: broken O1-P2, C3-H4; formed O1-H4
reaction energy: +1.27 eV

reactant: CC(C)B1OPC[CH:1]([CH3:2])[N:3]1C
product: CC(C)B(OPC[CH:1]=[CH2:2])[NH:3]C
bonds: broken C1-N3, C2-H4; formed N3-H4
reaction energy: +0.71 eV

reactant: CC(C)B1OP[CH2:1][CH:2]([CH3:3])N1C
product: CC(C)B1OP[CH:1]=[CH:2]N1C.[CH4:3]
bonds: broken C1-H4, C2-C3; formed C3-H4
reaction energy: +0.71 eV


reactant: F[CH2:4][CH2:3][S:2]C#[N:1]
product: C(=[NH:1])=[S:2].F[CH:4]=[CH2:3]
bonds: broken S2-C3, C4-H5; formed N1-H5
reaction energy: +0.69 eV

reactant: N#CS[CH2:1][CH2:2][F:3]
product: N#CS[CH:1]=[CH2:2].[FH:3]
bonds: broken C1-H4, C2-F3; formed F3-H4
reaction energy: +0.54 eV

reactant: FC[CH2:4][S:3][C:2]#[N:1]
product: FC[CH2:4][C:2]1=[N:1][S:3]1
bonds: broken S3-C4; formed N1-S3, C2-C4
reaction energy: +1.33 eV

reactant: FC[CH2:3]S[C:2]#[N:1]
product: FC[CH:3]1S[C:2]1=[NH:1]
bonds: broken C3-H4; formed N1-H4, C2-C3
reaction energy: +0.69 eV


reactant: O=C(CO)C(CC[NH2:1])=[C:2]=O
product: O=[C:2]1/C(=C(/[O-])CO)CC[NH2+:1]1
bonds: formed N1-C2
reaction energy: -0.04 eV

reactant: NCCC(C(=[O:2])[CH2:3][OH:4])=[C:1]=O
product: NCC/C(=C(\[OH:2])[CH:3]=[O:4])[CH:1]=O
bonds: broken C3-H5, O4-H6; formed C1-H5, O2-H6
reaction energy: +0.07 eV

reactant: NCC[C:1](C(=O)C[OH:3])=[C:2]=O
product: NCC[CH:1]1C(=O)C[O:3][C:2]1=O
bonds: broken O3-H4; formed C1-H4, C2-O3
reaction energy: -0.99 eV

reactant: O=C(CO)C([CH2:3][CH2:2][NH2:1])=[C:4]=O
product: O=C(CO)C(=[CH2:3])[CH:4]=O.[NH:1]=[CH2:2]
bonds: broken N1-H5, C2-C3; formed C4-H5
reaction energy: +1.34 eV